Calculated reaction energies (gas phase, no zero-point energy; products apart; ±0.6 kcal/mol)

From CP[C@@]1(CBr)C[C@H](C)S1

| product | reaction energy (kcal/mol) | kind |
|---|---|---|
| CP/C(=C/Br)CC(C)S | +5.2 |  |
| C/P=C(\CBr)CC(C)S | +4.8 |  |
| C=CCC(S)(CBr)PC | +8.6 |  |
| C/P=C(/CBr)CC(C)S | +4.0 |  |
| C[C@H]1C[C@@H](CBr)P(C)S1 | -29.4 |  |
| C/C=C/C(S)(CBr)PC | +7.0 |  |

From CON=C=C1NC=C1N

| product | reaction energy (kcal/mol) | kind |
|---|---|---|
| C=O.N#CC1NC=C1N | -49.7 | loss of formaldehyde |
| CON=C=C=C(N)C=N | -22.2 | ring opening |

From O=C1N=CCP1S

| product | reaction energy (kcal/mol) | kind |
|---|---|---|
| OC1=P(=S)CC=N1 | +15.6 | [1,4] hydrogen shift |
| C=C/N=C1/OP1S | +29.3 | [1,5] shift of a group |
| O=C=NCCP=S | -1.5 |  |
| O=C=NC/C=P/S | +7.1 |  |
| SC1CP2OC2=N1 | +63.9 |  |